[1,5] shift of a group, calculated (gas phase, no zero-point energy; closed-shell steps only)

barrier in eV
C=Cc1cc(=O)so1 → C=CC(=O)/C=C1/OS1: 1.98 ± 0.02
O=NC#CC#CC(=O)C(=O)O → N#CC#CC(=O)C(=O)C(=O)O: 2.76 ± 0.04
C/C(C=O)=C1\CC1PO → C/C(=C/OPO)C1=CC1: 2.07 ± 0.03
C=N/C(C)=C1/C[C@H]2[C@@H]1[Si@@H]2C → CC1=NC[Si@H](C)[C@@H]2C=C1C2: 0.79 ± 0.03
C=C(C)/C=C/CF → C=C/C=C(/C)CF: 3.49 ± 0.02
CC1C/C1=C\C(=N)CCl → C/C=C1\C=C(CCl)NC1: 1.54 ± 0.03
C=C=C/C(C)=C(/OC)OCC → C=C(/C=C(/C)C(=O)OC)CC: 2.00 ± 0.09
CCOC(C)C(Cl)=C=C=C=O → CCO/C=C(\Cl)C#CC(C)=O: 3.35 ± 0.09
CC1(N)C=CC=C1 → CC1C=CC=C1N: 1.78 ± 0.02
CC1(N)C=CC=C1 → CC1=CC=CC1N: 2.08 ± 0.02
FC(=S)C1=C[C@H]2C[C@@H]12 → FC1=C2C=CCC2S1: 0.96 ± 0.03
CC1=NN[SiH](Cl)C1=O → C/C(N=N)=C1\O[SiH]1Cl: 2.37 ± 0.03